Calculated relative energies of isomers, kJ/mol (gas phase, no zero-point energy; best shapes found; from a machine-learned potential)

| isomer | energy |
|---|---|
| CC1=CSN(C)/C1=C(\C)Cl | 0 |
| C=C(Cl)C1=C(C)CSN1C | 22 ± 3 |
| C=C1CSN(C)/C1=C(/C)Cl | 32 ± 3 |
| C=C(Cl)/C(=N\C)C(C)C=S | 44 ± 3 |

| isomer | energy |
|---|---|
| CC(S)C(=O)C=O | 0 |
| C[C@@H]1S[C@@H](O)C1=O | 0 |
| C[C@@H]1S[C@@]1(O)[C]O | 213 ± 2 |
| C[C-]1[S+]2C(O)C12O | 276 ± 2 |

| isomer | energy |
|---|---|
| COCC(=O)N(C)C=O | 0 |
| C/N=C/OCC(=O)OC | 33 ± 3 |
| C/N=C/OC(=O)COC | 72 ± 3 |
| C=NCOC(=O)COC | 90 ± 3 |
| C/N=C/O/C(O)=C\OC | 154 ± 3 |

| isomer | energy |
|---|---|
| C=C=CSC(=O)Cl | 0 |
| O=C(Cl)SC1=CC1 | 80 ± 2 |
| C#CCOC(=S)Cl | 88 ± 2 |
| S=C(Cl)OC1=CC1 | 181 ± 2 |

| isomer | energy |
|---|---|
| C1=C2CSC2CCO1 | 0 |
| C1=C2CSC2OCC1 | 6 ± 2 |
| C=C1C=[O+]CCC1[S-] | 124 ± 9 |
| C=C=COCCC=S | 144 ± 2 |

| isomer | energy |
|---|---|
| CC1=C/CCCB/N=N\1 | 0 |
| C=C/C(C)=N\N1BCC1 | 13 ± 3 |
| C=C/C(C)=N\[N+]1=CC[BH2-]1 | 85 ± 3 |
| C=C=C(C)/N=[N+]1\[BH2-]CC1 | 199 ± 3 |

| isomer | energy |
|---|---|
| CC(=O)C(O)C(=O)C[Si](C)(C)C | 0 |
| C[Si](C)(C)CC(=O)C(O)CC=O | 30 ± 4 |
| C[Si](C)(C)CC(=O)[C@@H](O)[C@@H]1CO1 | 120 ± 4 |

| isomer | energy |
|---|---|
| CNCC(C)C(C)=O | 0 |
| C=C(O)C(C)CNC | 38 ± 2 |
| CNC/C(C)=C(\C)O | 53 ± 2 |

| isomer | energy |
|---|---|
| CC(O)C(=O)F | 0 |
| CC(=O)C(O)F | 29 ± 2 |
| C=C(O)C(O)F | 78 ± 2 |
| C/C(O)=C(/O)F | 95 ± 2 |
| C[C@@]1(O)O[C@@H]1F | 112 ± 2 |
| C[C@@]1(O)O[C@H]1F | 117 ± 2 |

| isomer | energy |
|---|---|
| C[C@@H]([C@@H]1CCNC1)[C@@H](Cl)C#N | 0 |
| CNCC/C=C(\C)C(Cl)C#N | 64 ± 3 |
| CNCC/C=C1\CN[C]C1Cl | 209 ± 3 |
| CNCC/C=C(\C)C1(Cl)C=N1 | 219 ± 3 |